[R]C1=CC1 with formic acid (addition): computed barriers for 6 substituents R (electronic energies, gas phase; relative to separate molecules; lowest routes found)

R = 2-hydroxyethyl: O=CO.OCCC1=CC1 → OCCC1(OCO)C=C1

| R | barrier (kcal/mol) | reaction energy (kcal/mol) |
|---|---|---|
| 2-hydroxyethyl | 46.4 ± 0.4 | 8.4 ± 0.4 |
| carboxymethyl | 46.6 ± 0.4 | 5.1 ± 0.4 |
| H | 46.8 ± 0.2 | 6.3 ± 0.2 |
| allyl | 47.2 ± 0.4 | 7.7 ± 0.4 |
| hydroxymethyl | 47.4 ± 0.4 | 5.7 ± 0.3 |
| 4-methylphenyl | 49.3 ± 0.5 | 10.6 ± 0.5 |